Lowest calculated barriers found (gas phase, electronic energies; products apart; closed-shell steps only; from a machine-learned potential)

reaction, reaction energy, barrier (kJ/mol)
CC(O)=C=C(C)CP -> C/C(O)=C\C1(C)CP1 | -66 ± 2 | 124 ± 2
CC(O)=C=C(C)CP -> CC(=O)/C=C(/C)CP | -114 ± 2 | 189 ± 2
CC(O)=C=C(C)CP -> CC(=O)/C=C(\C)CP | -102 ± 2 | 191 ± 2
CC(O)=C=C(C)CP -> C=P.CC#CC(C)O | 120 ± 2 | 198 ± 2
CC(O)=C=C(C)CP -> C=C(C#CC)CP.O | 53 ± 2 | 304 ± 2
CC(O)=C=C(C)CP -> CC#CC(C)=O.CP | 48 ± 2 | 324 ± 2
CC(O)=C=C(C)CP -> C.CC(=O)C#CCP | 43 ± 2 | 334 ± 2
CC(O)=C=C(C)CP -> C.CC(=C=C=O)CP | 50 ± 2 | 389 ± 3
C=C1S[C@H]2CO[C@H](O2)C1=O -> CC(=S)C(=O)C1OC=CO1 | 79 ± 3 | 263 ± 3
C=C1S[C@H]2CO[C@H](O2)C1=O -> C=C1SC=COC(O)C1=O | 21 ± 3 | 265 ± 3
C=C1S[C@H]2CO[C@H](O2)C1=O -> C=C1SC(C=O)OCC1=O | 29 ± 3 | 327 ± 9